Computed reactant, transition state and product (gas phase, electronic energies; from a machine-learned potential, ±0.6 kcal/mol)

CC1=CC(N(C)CS)C1 → C=C(C)/C=C/N(C)CS (ring opening)

Start (Å)
C -1.25 -3.01 -0.19
C -0.65 -1.67 -0.43
C 0.58 -1.22 -0.72
C 0.14 0.21 -0.89
N 0.81 1.24 -0.12
C 0.28 2.56 -0.42
C 0.84 0.98 1.30
S 2.16 1.87 2.17
C -1.30 -0.30 -0.47
H -2.01 -3.22 -0.95
H -1.75 -3.05 0.78
H -0.50 -3.79 -0.23
H 1.54 -1.71 -0.85
H 0.15 0.54 -1.93
H -0.79 2.65 -0.16
H 0.39 2.76 -1.48
H 0.83 3.31 0.14
H -0.08 1.29 1.81
H 0.97 -0.09 1.45
H 3.16 1.32 1.48
H -2.09 -0.16 -1.20
H -1.64 0.08 0.50

Saddle point (Å), 24.2 kcal/mol above the start
C -1.05 -3.17 -0.70
C -0.77 -1.72 -0.42
C 0.43 -1.08 -0.32
C 0.13 0.29 -0.63
N 0.69 1.36 0.02
C 0.42 2.69 -0.49
C 0.86 1.28 1.45
S 2.46 1.88 2.04
C -1.77 -0.69 -0.33
H -1.65 -3.26 -1.61
H -1.62 -3.63 0.10
H -0.13 -3.73 -0.85
H 1.40 -1.46 -0.04
H -0.20 0.52 -1.64
H -0.57 3.05 -0.17
H 0.47 2.68 -1.57
H 1.18 3.37 -0.11
H 0.12 1.90 1.97
H 0.72 0.24 1.76
H 3.20 0.95 1.44
H -2.70 -0.76 -0.88
H -1.83 -0.13 0.59

Product (Å), -9.3 kcal/mol from the start
C -0.98 -3.03 -0.80
C -1.31 -1.56 -0.72
C -0.36 -0.74 0.05
C -0.04 0.51 -0.32
N 0.87 1.38 0.27
C 0.74 2.78 -0.07
C 1.32 1.12 1.61
S 3.07 1.56 1.89
C -2.42 -1.07 -1.29
H -1.75 -3.58 -1.33
H -0.88 -3.45 0.20
H -0.03 -3.18 -1.30
H 0.11 -1.23 0.89
H -0.48 0.92 -1.22
H -0.05 3.27 0.50
H 0.53 2.88 -1.13
H 1.68 3.29 0.14
H 0.77 1.72 2.34
H 1.19 0.08 1.85
H 3.57 0.63 1.07
H -3.07 -1.70 -1.88
H -2.69 -0.03 -1.18

Changing bonds at start, saddle and product (Å; atoms numbered as listed): C4–C9 1.58, 2.15, 3.02